Computed barriers and reaction energies (gas phase, electronic energies; relative to the pair in contact; products in contact; closed-shell steps only)

C=[N+:2]([O-])[O-:3].NCc1ccc[nH:1]1>>C=[NH+:2][O-].NCc1ccc[n:1]1[O-:3]
broken N1–H4, N2–O3; formed N1–O3, H4–N2
activation energy 64 ± 1 kcal/mol, energy change 21 ± 1 kcal/mol

C=[N+:3]([O-:4])[O-:5].NCc1cc[cH:2][nH:1]1>>C=[N:3][O:4][CH:2](/C=C\C(CN)=[NH:1])[O-:5]
broken N1–C2, N3–O5; formed C2–O4, C2–O5
activation energy 98 ± 1 kcal/mol, energy change 15 ± 1 kcal/mol

---

CC(=O)CC[CH2:1][Br:2].[O-][N+]([O-])=[CH2:3]>>CC(=O)CC[CH2:1][CH2:3][N+](=O)[O-].[Br-:2]
broken C1–Br2; formed C1–C3
activation energy 14 ± 1 kcal/mol, energy change -44 ± 1 kcal/mol

O=C(CCCBr)[CH3:1].[O-][N+]([O-])=[CH2:2]>>O=[N+]([O-])[CH3:2].[O-]C(CCCBr)=[CH2:1]
broken C1–H3; formed H3–C2
activation energy 20 ± 1 kcal/mol, energy change 7 ± 1 kcal/mol

---

CS[C:1](=O)CC(F)F.[O-][N+]([O-])=[CH2:2]>>CS[C:1]([O-])(CC(F)F)[CH2:2][N+](=O)[O-]
formed C1–C2
activation energy 10 ± 1 kcal/mol, energy change -8 ± 1 kcal/mol

C=[N+]([O-])[O-:2].CSC(=O)[CH2:1]C(F)F>>C=[N+]([O-])[OH:2].CS/C([O-])=[CH:1]/C(F)F
broken C1–H3; formed H3–O2
activation energy 11 ± 1 kcal/mol, energy change 7 ± 1 kcal/mol

C=[N+]([O-])[O-:3].C[S:2][C:1](=O)CC(F)F>>C=[N+]([O-])[O:3][C:1](=O)CC(F)F.C[S-:2]
broken C1–S2; formed C1–O3
activation energy 18 ± 1 kcal/mol, energy change 12 ± 1 kcal/mol

O=C(CC(F)F)[S:1][CH3:2].[O-][N+]([O-])=[CH2:3]>>O=C(CC(F)F)[S-:1].O=[N+]([O-])[CH2:3][CH3:2]
broken S1–C2; formed C2–C3
activation energy 27 ± 1 kcal/mol, energy change -30 ± 1 kcal/mol

CSC(=O)C[CH:1](F)[F:2].[O-][N+]([O-])=[CH2:3]>>CSC(=O)C[CH-:1]F.O=[N+]([O-])[CH2:3][F:2]
broken C1–F2; formed F2–C3
activation energy 76 ± 2 kcal/mol, energy change 57 ± 2 kcal/mol